Computed reactant, transition state and product (gas phase, no zero-point energy; from a machine-learned potential, ±6 kJ/mol)

CC/N=N\CN(C)CC → CCCN(C)CC.N#N (loss of nitrogen)

Start (Å)
C 2.079 -2.766 1.084
C 1.452 -1.688 1.956
N 1.835 -0.371 1.406
N 1.055 0.255 0.672
C -0.299 -0.285 0.355
N -0.955 0.500 -0.650
C -0.242 0.442 -1.918
C -1.198 1.871 -0.206
C -2.222 2.582 -1.072
H 1.680 -2.730 0.072
H 1.882 -3.754 1.496
H 3.156 -2.621 1.027
H 1.883 -1.723 2.955
H 0.375 -1.827 2.044
H -0.219 -1.315 0.001
H -0.899 -0.268 1.267
H -0.844 0.896 -2.701
H -0.078 -0.600 -2.187
H 0.730 0.950 -1.879
H -0.265 2.445 -0.170
H -1.577 1.814 0.816
H -1.868 2.720 -2.092
H -3.149 2.011 -1.108
H -2.435 3.568 -0.664

Saddle point (Å), 167 kJ/mol above the start
C 1.667 -3.301 1.140
C 0.896 -2.426 2.072
N 2.114 -0.456 1.554
N 1.726 0.358 0.858
C -0.163 0.010 0.304
N -0.702 0.811 -0.658
C -0.130 0.673 -1.984
C -1.031 2.173 -0.259
C -2.124 2.789 -1.113
H 1.289 -3.235 0.118
H 1.614 -4.356 1.431
H 2.721 -3.023 1.123
H 1.280 -2.293 3.072
H -0.182 -2.414 1.988
H 0.084 -1.001 0.013
H -0.544 0.136 1.308
H -0.825 1.036 -2.737
H 0.069 -0.379 -2.177
H 0.810 1.229 -2.069
H -0.127 2.793 -0.290
H -1.357 2.130 0.779
H -1.802 2.935 -2.143
H -3.010 2.156 -1.115
H -2.395 3.764 -0.713

Product (Å), -246 kJ/mol from the start
C 1.558 -2.035 0.495
C 0.611 -1.104 1.244
N 3.734 0.722 0.350
N 3.337 1.507 -0.306
C -0.825 -1.087 0.684
N -1.159 -0.055 -0.293
C -0.346 -0.126 -1.492
C -1.155 1.279 0.288
C -1.881 2.296 -0.574
H 1.683 -1.737 -0.545
H 1.172 -3.054 0.502
H 2.544 -2.046 0.958
H 1.009 -0.088 1.255
H 0.568 -1.419 2.288
H -1.038 -2.056 0.225
H -1.531 -0.967 1.507
H -0.764 0.516 -2.265
H -0.343 -1.148 -1.868
H 0.697 0.185 -1.325
H -0.131 1.637 0.484
H -1.657 1.210 1.256
H -1.353 2.493 -1.505
H -2.882 1.940 -0.814
H -1.965 3.242 -0.041

Bond lengths, start to saddle to product (Å; atoms in order): C2–N3 1.48, 2.37, 3.73; N4–C5 1.49, 2.00, 5.00; C2–C5 2.76, 3.19, 1.54